Calculated barriers (gas phase, no zero-point energy; from a machine-learned potential, ±0.8 kcal/mol)

# C[Si](C)(C)NC(=S)NS(C)(=O)=O
- C[Si](C)(C)NC(=S)N=S(C)(=O)O: activation energy 45 kcal/mol  ([1,3] hydrogen shift)
- CS(=N)(=O)O.C[Si](C)(C)N=C=S: activation energy 45 kcal/mol
- C[Si](C)(C)[NH2+]C(=S)N=S(C)(=O)[O-]: activation energy 52 kcal/mol  ([1,3] hydrogen shift)
- CS(N)(=O)=O.C[Si](C)(C)N=C=S: activation energy 58 kcal/mol
- C[Si](C)(C)NC(=N)SS(C)(=O)=O: activation energy 65 kcal/mol  ([1,3] shift of a group)
- CNC(=S)N[Si](C)(C)C.O=S=O: activation energy 87 kcal/mol  (loss of sulfur dioxide)
- C.C[Si](C)(C)NC(=S)N=S(=O)=O: activation energy 94 kcal/mol  (loss of methane)